Reactions found by calculation (gas phase, electronic energies; reactants and products apart; closed-shell steps only; machine-learned potential)

C=N/[CH:1]=[C:2]1/CC(S)CS1>>C=N[C:1][C@@H:2]1C[C@H](S)CS1
broken C1–H3; formed C2–H3
Ea = 2.79 ± 0.03 eV; reaction energy 1.39 ± 0.03 eV

C=N/C=C1\SC[CH:2]([SH:3])[CH2:1]1>>C=N/C=C1\SC[CH:2]=[CH:1]1.[SH2:3]
broken C1–H4, C2–S3; formed S3–H4
Ea = 3.25 ± 0.03 eV; reaction energy 0.68 ± 0.03 eV

C=N/C=C1/C[CH:1]([SH:2])[CH2:3]S1>>C=N/C=C1/C[CH:1]=[CH:3]S1.[SH2:2]
broken C1–S2, C3–H4; formed S2–H4
Ea = 3.27 ± 0.03 eV; reaction energy 0.87 ± 0.03 eV

C=N/C=[C:1]1/[CH2:2]C(S)C[S:3]1>>C=NC=[C:1]=[CH:2]C(S)C[SH:3]
broken C1–S3, C2–H4; formed S3–H4
Ea = 3.77 ± 0.03 eV; reaction energy 1.58 ± 0.03 eV

---

C[BH:3]C.C[C:1](/N=C/Br)=[S:2]>>C[CH:1](/N=C/Br)[S:2][B:3](C)C
broken B3–H4; formed C1–H4, S2–B3
Ea = 0.21 ± 0.03 eV; reaction energy -2.00 ± 0.03 eV

---

C=CCC[C@]12CC[C@H]1[C@@:1]2([CH3:2])[NH2:3]>>C=CCC[C@]12CC[C@H]1[C:1]2=[CH2:2].[NH3:3]
broken C1–N3, C2–H4; formed N3–H4
Ea = 3.20 ± 0.03 eV; reaction energy 1.15 ± 0.03 eV

C=CCC[C@]12CC[C@H:1]1[C@@:2]2(C)[NH2:3]>>C=CCCC1([C:2](C)=[NH:3])CC[CH2:1]1
broken C1–C2, N3–H4; formed C1–H4
Ea = 3.53 ± 0.03 eV; reaction energy -0.64 ± 0.03 eV

C=CCC[C@]12CC[C@H]1[C@@:1]2([CH3:2])[NH2:3]>>C=CCC[C@]12CC[C@H]1[C:1]2=[NH:3].[CH4:2]
broken C1–C2, N3–H4; formed C2–H4
Ea = 4.27 ± 0.09 eV; reaction energy 1.16 ± 0.03 eV